Isomers by computed energy, kcal/mol (gas phase, no zero-point energy; best shapes found; from a machine-learned potential)

isomer,energy
CC/C(O)=C/C(N)=S,0.0
CCC(=O)CC(N)=S,0.8 ± 0.6
CCC(=O)/C=C(/N)S,10.1 ± 0.6
CCC(=O)CC(=N)S,12.9 ± 0.6
CC/C(O)=C\C(=N)S,23.1 ± 0.6
C/C=C(O)\C=C(\N)S,29.0 ± 0.6
CCC(=O)/C=C(/[NH3+])[S-],34.8 ± 0.6

---

isomer,energy
N#CC(=O)[B-]1(O)[NH+]=CCCO1,0.0
N#CC(=O)B1OCCCN1O,43.7 ± 0.8
N=C1ON2CCCOB2C1=O,44.8 ± 0.8
C=CCN(O)B(O)C(=O)C#N,53.8 ± 0.8

---

isomer,energy
C=C1C=CC(C)O1,0.0
CC1CC=C[C]O1,47.5 ± 0.3
C[C@H]1C[C@@H]2C=C2O1,64.9 ± 0.3
CC1=[O+][C-]2CC2C1,76.9 ± 0.3

---

isomer,energy
C#C/C=C([O-])\C(N)=[NH+]\C,0.0
C#C/C=C([O-])/C(N)=[NH+]/C,5.4 ± 0.7
C#C[C@H]1C(=O)[C@]1(N)NC,33.9 ± 0.6

---

isomer,energy
CC(C=O)C/C=C\Br,0.0
C/C(=C/C=C\Br)CO,7.9 ± 0.6
C=C(CO)C/C=C\Br,12.8 ± 0.6
CC1(C/C=C\Br)CO1,18.8 ± 0.6

---

isomer,energy
C/C(=C\C=O)C1(C)CC1,0.0
CC1(C2C=COC2)CC1,3.7 ± 0.4
C=C(/C=C\O)C1(C)CC1,7.1 ± 0.4
CC(=C=CO)C1(C)CC1,23.7 ± 0.4
CC1(/C=C/O)CC12CC2,24.7 ± 0.4